Loss of hydrogen chloride, calculated (gas phase, electronic energies; closed-shell steps only; ±0.6 kcal/mol)

(barrier; kcal/mol)
CC/C(C)=N/C(N)Cl>>C=C(CC)/N=C/N.Cl  22.6
O=C=C(CCl)CCO>>Cl.O=C=C1CCOC1  43.3
CCO[C@H](C)B(O)[C@H](C)Cl>>C=CB(O)C(C)OCC.Cl  50.0
CC[C@]1(C)OCC[C@H]1Cl>>CCC1(C)C=CCO1.Cl  56.1
COC(C)(CCCl)CON>>C=CC(C)(CON)OC.Cl  56.8
ClC1CN=C(Br)C1>>BrC1=NCC=C1.Cl  57.6
ClC1CN=C(Br)C1>>BrC1=NC=CC1.Cl  59.9
C[C@H]1[C@@H](C)[C@H](O)[C@@H](Cl)[C@@H]1C>>C[C@@H]1[C@@H](C)C=C(O)[C@@H]1C.Cl  60.4
O=C=CCCCl>>C=CC=C=O.Cl  61.8
C=CC(C)(Cl)CCCl>>C=CC(C)(Cl)C=C.Cl  63.1